Calculated reactions, lowest barriers found (gas phase, electronic energies; reactants and products apart; from a machine-learned potential, ±4 kJ/mol)

**C#COC1=CON1F.N#CC(O)CF**
  F.O=CCF.[C-]#[N+]C1ON=C1OC#C   barrier 75 kJ/mol, ΔE -118 kJ/mol  (loss of hydrogen fluoride)
  C=C(OC1=CON1F)OC(C#N)CF   barrier 191 kJ/mol, ΔE -186 kJ/mol  (addition)